Easiest reactions found, calculated (gas phase, no zero-point energy; relative to separate molecules; ±3 kJ/mol)

C/C=C(\S)CCl.C1NOP1

| product | barrier (kJ/mol) | reaction energy (kJ/mol) | kind |
|---|---|---|---|
| CCC(S)(CCl)P1CNO1 | 99 | -117 | addition |